Calculated start, saddle point and product (gas phase, electronic energies; ±0.7 kcal/mol)

CC(=O)N[C@H]1[C@@H]2[C@@H](NC(C)=O)[C@H]12 → C.CC(=O)N[C@@H]1[C@H]2[C@H](N=C=O)[C@@H]12 (loss of methane)

Start (Å)
C 0.2 -0.4 0.5
C -1.1 0.3 0.7
C -0.3 0.5 -0.5
C 1.0 0.8 0.0
N -2.2 -0.5 0.7
C -2.6 -1.2 1.8
C -3.9 -1.9 1.6
O -1.9 -1.3 2.8
N 2.1 0.5 -0.8
C 2.8 1.5 -1.5
C 4.0 1.0 -2.2
O 2.4 2.6 -1.5
H 0.4 -1.4 0.6
H -1.1 1.2 1.5
H -0.6 0.3 -1.6
H 1.1 1.7 0.6
H -2.9 -0.3 -0.0
H -4.4 -1.8 0.7
H -3.8 -3.0 1.9
H -4.6 -1.5 2.4
H 2.5 -0.4 -0.8
H 3.9 1.2 -3.3
H 4.9 1.6 -1.9
H 4.2 -0.0 -2.1

Saddle point (Å), 85 kcal/mol above the start
C 0.2 -0.3 0.5
C -1.1 0.4 0.8
C -0.4 0.6 -0.5
C 0.9 0.9 0.1
N -2.3 -0.5 0.7
C -2.7 -1.2 1.8
C -4.0 -1.9 1.7
O -2.0 -1.3 2.8
N 2.1 0.6 -0.8
C 2.7 1.6 -1.4
C 4.1 0.6 -2.2
O 2.7 2.8 -1.7
H 0.4 -1.3 0.5
H -1.2 1.2 1.5
H -0.7 0.4 -1.5
H 1.0 1.8 0.7
H -3.0 -0.3 -0.0
H -4.4 -1.8 0.7
H -3.8 -3.0 1.9
H -4.7 -1.5 2.4
H 3.2 0.1 -1.4
H 3.9 0.8 -3.2
H 4.9 1.2 -1.8
H 4.4 -0.5 -2.1

Product (Å), 14 kcal/mol from the start
C 0.0 0.1 0.4
C -1.4 0.5 0.8
C -0.8 1.0 -0.5
C 0.5 1.5 0.0
N -2.4 -0.5 0.8
C -2.7 -1.2 1.9
C -3.9 -2.1 1.8
O -2.0 -1.2 2.9
N 1.5 1.5 -0.9
C 2.5 2.2 -1.1
C 4.5 -0.3 -2.4
O 3.4 2.9 -1.4
H 0.4 -0.8 0.3
H -1.5 1.2 1.7
H -1.2 0.9 -1.5
H 0.5 2.3 0.8
H -3.0 -0.5 0.0
H -4.3 -2.2 0.8
H -3.6 -3.1 2.1
H -4.6 -1.8 2.4
H 3.7 -0.7 -1.7
H 4.0 0.2 -3.3
H 5.0 0.5 -1.9
H 5.1 -1.1 -2.7

Bond lengths, start to saddle to product (Å; atoms in order): N9–H21 1.00, 1.35, 3.15; C10–C11 1.51, 1.92, 3.44; C11–H21 2.55, 1.35, 1.09


O=C1OCC2C(Cl)=C12 → C=C/C(Cl)=C1/OC1=O

Start (Å)
O -2.6 -1.0 0.6
C -1.4 -0.7 0.3
O -0.4 -0.8 1.2
C 0.9 -0.4 0.7
C 0.7 -0.1 -0.7
C -0.2 1.0 -1.1
Cl -0.3 2.7 -1.0
C -0.8 -0.1 -0.9
H 1.2 0.5 1.3
H 1.6 -1.2 0.9
H 1.3 -0.6 -1.5

Saddle point (Å), 38 kcal/mol above the start
O -2.7 -1.0 0.4
C -1.5 -0.9 0.5
O -0.7 -1.5 1.3
C 1.2 -0.2 0.6
C 0.9 0.1 -0.7
C -0.2 1.1 -0.9
Cl -0.2 2.6 -1.6
C -0.8 0.1 -0.5
H 0.8 0.4 1.5
H 2.0 -0.9 0.9
H 1.3 -0.5 -1.5

Product (Å), -7 kcal/mol from the start
O -2.6 0.0 0.2
C -1.9 -0.9 0.9
O -2.0 -1.7 1.7
C 1.8 -0.1 0.4
C 1.2 0.2 -0.7
C -0.3 0.5 -0.8
Cl -0.8 1.7 -1.9
C -1.2 -0.1 -0.0
H 1.2 -0.2 1.4
H 2.8 -0.4 0.4
H 1.7 0.3 -1.6

Changing bonds at start, saddle and product (Å; atoms numbered as listed): O3–C4 1.45, 2.41, 4.31; C5–C8 1.52, 1.70, 2.46; O1–C8 2.44, 2.33, 1.43